Isomers, calculated energies in kcal/mol (gas phase, electronic energies; best shapes found; ±0.7 kcal/mol)

isomer,energy
C[C@H]1C[C@](C)(N)CC[C@@H]1S,0.0
CC(=N)CCC(S)C(C)C,14.9
C/C(N)=C/CC(S)C(C)C,16.9
CC[C@@](C)(N)C[C@H](C)C=S,22.3
CCCC(C)(N)CCC=S,23.1